Computed barriers and reaction energies (gas phase, no zero-point energy; products apart; from a machine-learned potential, ±0.7 kcal/mol)

C[NH:1][CH:2]1/C(=N/O)SCC[NH:3]1 → C[NH2:1].O/N=C1\SCC[N:3]=[CH:2]1 (loss of methylamine): broken N1–C2, N3–H4; formed N1–H4; barrier 52.2 kcal/mol, reaction energy 11.5 kcal/mol

CNC1NCCS/C1=[N:1]\[OH:2] → CNC1NCCS/C1=[NH+:1]\[O-:2] ([1,2] hydrogen shift): broken O2–H3; formed N1–H3; barrier 57.1 kcal/mol, reaction energy 10.9 kcal/mol

C[NH:1][CH:2]1NCCS/[C:3]1=[N:4]\O → C/[N:1]=[CH:2]/NCCS[C:3][NH:4]O (rearrangement): broken N1–H5, C2–C3; formed N4–H5; barrier 63.2 kcal/mol, reaction energy 34.5 kcal/mol

CNC1[NH:1]CCS/[C:2]1=[N:3]\O → CN[C@@H]1[N:1]2CCS[C@@:2]12[NH:3]O (rearrangement): broken N1–H4; formed N1–C2, N3–H4; barrier 82.6 kcal/mol, reaction energy 23.6 kcal/mol